Lowest calculated barriers found (electronic energies, gas phase; reactants and products apart; ±0.9 kcal/mol)

product, barrier, reaction energy (kcal/mol)

**COc1ccc(C=[N+]=[N-])o1**
C#C/C=C\C(=O)OC.N#N	22.9	-34.4  (loss of nitrogen)
COC1=CC2N=NC=C2O1	33.4	15.8  (ring closure (ring of 5))

**C=CNP1=CN=NC=1.Cc1nsc(O)n1**
Cc1nsc(OC(C)NP2=CN=NC=2)n1	22.5	-19.7  (addition)
C=CN(/C(O)=N\C(C)=N/S)P1=CN=NC=1	61.5	14.8